Calculated barriers (gas phase, electronic energies; closed-shell steps only; machine-learned potential)

From C=C(C)OC(C)(CN)OC
  C=C(CN)OC.CC(C)=O   activation energy 42.2 ± 0.7 kcal/mol
  CC(C)=O.CO/C(C)=C\N   activation energy 45.1 ± 0.7 kcal/mol
  C=C(C)O.C=C(CN)OC   activation energy 53.8 ± 0.7 kcal/mol
  C=C(C)OC(=C)CN.CO   activation energy 68.8 ± 0.7 kcal/mol
  C.C=C(C)O[C@]1(C)O[C@@H]1N   activation energy 83.1 ± 0.7 kcal/mol
  C=C(C)O[C]C.C=N.CO   activation energy 96.4 ± 0.7 kcal/mol

From C1=C2CCN(CC1)O2
  C=CC(=O)CCN=C   activation energy 14.0 ± 0.6 kcal/mol

From C=C(C)C(=O)C(C)=N
  CC#N.CC(C)=C=O   activation energy 50.4 ± 0.6 kcal/mol
  C=C(C)C1(O)N=C1C   activation energy 56.0 ± 2.1 kcal/mol
  C=C(C)C(=O)C(=C)N   activation energy 71.2 ± 0.6 kcal/mol
  CC1=NC(C)(C)C1=O   activation energy 81.2 ± 0.6 kcal/mol
  CC1=NCC(C)C1=O   activation energy 84.9 ± 0.6 kcal/mol
  C.C=C(C)C(=O)C#N   activation energy 100.2 ± 0.6 kcal/mol

From C[C@H](O)[C@H](C)C=C=C(O)S
  C/C=C\C=C(/O)S.CC=O   activation energy 38.2 ± 0.7 kcal/mol
  C[C@H](O)[C@H](C)/C=C/C(O)=S   activation energy 38.9 ± 0.7 kcal/mol
  C[C@H](O)[C@H](C)/C=C/C(=O)S   activation energy 39.9 ± 0.7 kcal/mol
  C/C=C/C=C(/O)S.CC=O   activation energy 41.1 ± 0.7 kcal/mol
  C[C@H](O)[C@H](C)C=C=C=S.O   activation energy 42.6 ± 0.7 kcal/mol
  C[C@H](O)[C@H](C)C=C=C=O.S   activation energy 52.2 ± 0.7 kcal/mol
  C#CC(O)S.C=CC(C)O   activation energy 64.7 ± 0.7 kcal/mol
  CC=O.CCC=C=C(O)S   activation energy 90.4 ± 0.7 kcal/mol

From CC[C@H](CCF)[C@@H](O)Cl
  CCC(C=O)CCF.Cl   activation energy 34.0 ± 0.6 kcal/mol
  CC/C(=C/O)CCF.Cl   activation energy 45.3 ± 0.6 kcal/mol
  C=C[C@@H](CC)[C@@H](O)Cl.F   activation energy 65.4 ± 0.6 kcal/mol
  CCCCCF.O=CCl   activation energy 93.3 ± 0.6 kcal/mol

From CC[SiH](OC)OC(C)=N
  CC[SiH](NC(C)=O)OC   activation energy 13.4 ± 0.6 kcal/mol
  C/C=[NH+]/[Si]([O-])(CC)OC   activation energy 70.3 ± 0.6 kcal/mol
  C=C=N.CC[SiH](O)OC   activation energy 72.5 ± 0.6 kcal/mol
  C=C(N)O[SiH](CC)OC   activation energy 91.3 ± 0.7 kcal/mol
  C[C]N[Si](O)(CC)OC   activation energy 96.6 ± 0.6 kcal/mol
  C.CC[SiH](OC)OC#N   activation energy 106.6 ± 0.6 kcal/mol

From CC1SB(S)CC(C)(C)C1=S
  C[C@H]1S[C@@]12SB(S)CC2(C)C   activation energy 53.2 ± 0.8 kcal/mol
  CC1=C(S)C(C)(C)CB(S)S1   activation energy 56.4 ± 0.8 kcal/mol
  C=CC(=S)C(C)(C)CB(S)S   activation energy 69.8 ± 0.8 kcal/mol

From FC(=S)[C@H]1CC=C2CC[C@@]21F
  F.FC(=S)C1C=CC2=C1CC2   activation energy 58.2 ± 0.8 kcal/mol
  FC(=S)[C@H]1C[C@@H](F)C2=C1CC2   activation energy 60.0 ± 0.8 kcal/mol
  F[C@]1(S)[C@H]2C=C3CC[C@]3(F)[C@H]21   activation energy 65.5 ± 2.1 kcal/mol
  FC(=S)[C@H]1C[C@@H]2[C@@H]3C[C@@]1(F)[C@@H]32   activation energy 75.7 ± 0.8 kcal/mol